Substituent effects on [R]C1=CC(C=C)C1 (ring opening), computed (electronic energies, gas phase; lowest routes found; machine-learned potential)

R = isopropyl: C=CC1C=C(C(C)C)C1 → C=C/C=C/C(=C)C(C)C

| R | barrier (kcal/mol) | reaction energy (kcal/mol) |
|---|---|---|
| H | 29.0 ± 0.3 | -16.4 ± 0.2 |
| cyano | 29.1 ± 0.6 | -14.4 ± 0.6 |
| hydroxymethyl | 29.2 ± 0.3 | -14.7 ± 0.3 |
| carboxymethyl | 30.2 ± 0.4 | -13.6 ± 0.4 |
| isopropyl | 30.4 ± 0.4 | -12.7 ± 0.4 |
| acetyl | 30.5 ± 0.4 | -11.7 ± 0.4 |